Calculated reactions (electronic energies, gas phase; relative to separate molecules; ±0.03 eV)

Start: C=COC.CCCC(=O)Cl

| product | barrier (eV) | kind |
|---|---|---|
| CC/C=C(/Cl)OC(C)OC | 1.59 | addition |
| C=COCC(=O)CCC.Cl | 2.51 |  |
| CCCC(CC(=O)Cl)OC | 2.96 |  |
| C=C(OC)C(O)(Cl)CCC | 3.66 | addition |
| C=COCC(O)(Cl)CCC | 3.76 | addition |